Easiest reactions found, calculated (electronic energies, gas phase; products apart; closed-shell steps only; machine-learned potential)

N=CC=C=C1CC1
  C1#CCCNC=C1   reaction energy -4.6 ± 0.5 kcal/mol, Ea = 46.8 ± 2.1 kcal/mol  ([1,5] shift of a group)
  N/C=C\C1=C2CC12   reaction energy 18.7 ± 0.5 kcal/mol, Ea = 55.2 ± 0.5 kcal/mol
  NC=C=C=C1CC1   reaction energy 11.5 ± 0.5 kcal/mol, Ea = 62.4 ± 0.5 kcal/mol  ([1,3] hydrogen shift)
  CCC#CC=C=N   reaction energy -10.5 ± 0.5 kcal/mol, Ea = 66.9 ± 2.1 kcal/mol

---

C=N[C@@H]1[C@@H]2OCC(=O)[C@]12Cl
  O=C1CO[C@H]2C=NC[C@@]12Cl   reaction energy -30.4 ± 0.7 kcal/mol, Ea = 32.6 ± 0.7 kcal/mol  ([1,3] shift of a group)
  Cl[C@]12C3=CO[C@H]1[C@H]2NCO3   reaction energy 19.9 ± 0.7 kcal/mol, Ea = 49.6 ± 0.7 kcal/mol
  C=N[C@H]1[C@H](Cl)[C@H]1OC=C=O   reaction energy 32.5 ± 0.7 kcal/mol, Ea = 93.1 ± 0.7 kcal/mol

---

CC(N)(CO)SCCS
  C=CSC(C)(N)CO.S   reaction energy 19.5 ± 0.6 kcal/mol, Ea = 75.2 ± 0.6 kcal/mol  (loss of hydrogen sulfide)
  C=C(CO)SCCS.N   reaction energy 17.9 ± 0.6 kcal/mol, Ea = 76.2 ± 0.7 kcal/mol  (loss of ammonia)
  C/C(=C\O)SCCS.N   reaction energy 12.4 ± 0.6 kcal/mol, Ea = 80.1 ± 0.6 kcal/mol  (loss of ammonia)
  C=S.CSC(C)(N)CO   reaction energy 24.9 ± 0.6 kcal/mol, Ea = 84.7 ± 2.1 kcal/mol
  C.N=C(CO)SCCS   reaction energy 11.4 ± 0.6 kcal/mol, Ea = 88.9 ± 2.1 kcal/mol  (loss of methane)